Calculated reactions (gas phase, no zero-point energy; ±2 kJ/mol)

From CC(CN)/N=N/O
1. CC(CN)NN=O; barrier 141 kJ/mol
2. C/C=N/NO.C=N; barrier 227 kJ/mol
3. C/C=N\NO.C=N; barrier 230 kJ/mol
4. C/C=C/N.N=NO; barrier 278 kJ/mol
5. C/C(CN)=N/NO; barrier 308 kJ/mol
6. C/C(CN)=N\NO; barrier 319 kJ/mol
From CC[Si@H]([C@@H](C)Cl)C(C)(C)N
1. CC[Si@H](Cl)[C@H](C)C(C)(C)N; barrier 224 kJ/mol
2. C=C[SiH](CC)C(C)(C)N.Cl; barrier 250 kJ/mol
3. CC[Si@](N)(C(C)C)[C@@H](C)Cl; barrier 277 kJ/mol
4. CC[Si]1(CC)[NH2+]C1(C)C.[Cl-]; barrier 302 kJ/mol
5. C/C=[SiH]/C(C)(C)N.CCCl; barrier 400 kJ/mol